Isomers, calculated energies in kcal/mol (gas phase, no zero-point energy; best shapes found; from a machine-learned potential, ±0.6 kcal/mol)

CBN(CC)CCOC  0.0
C=[N+](CCOC)[BH-](C)C  25.3
COCC[N+]1(C)C[BH-]1C  30.6